Computed reactions, easiest found (gas phase, no zero-point energy; relative to separate molecules)

{"reactant": "CC(=O)CC(C)=O.O=[O+][O-]", "reactions_kj_mol": [{"product": "CC(=O)CC1(C)OOOO1", "barrier": 80, "reaction_energy": 28, "error": 2, "type": "[3+2] cycloaddition"}]}

---

{"reactant": "CC(=O)Cl.O=[O+][O-]", "reactions_kj_mol": [{"product": "CC(=O)OOOCl", "barrier": 123, "reaction_energy": -47, "error": 6}, {"product": "O=C(Cl)COOO", "barrier": 128, "reaction_energy": -164, "error": 9, "type": "addition"}, {"product": "CC1(Cl)OOOO1", "barrier": 128, "reaction_energy": 65, "error": 3, "type": "[3+2] cycloaddition"}]}

---

{"reactant": "CC(=O)c1ccco1.O=[O+][O-]", "reactions_kj_mol": [{"product": "CC(=O)[C@@]12OC=C[C@@H]1OOO2", "barrier": 29, "reaction_energy": -174, "error": 2, "type": "[3+2] cycloaddition"}, {"product": "O=C(COOO)c1ccco1", "barrier": 118, "reaction_energy": -160, "error": 9, "type": "addition"}, {"product": "CC(=O)c1occc1OOO", "barrier": 177, "reaction_energy": -184, "error": 9, "type": "addition"}]}

---

{"reactant": "O=CC[SiH3].O=[O+][O-]", "reactions_kj_mol": [{"product": "O=C(C[SiH3])OOO", "barrier": 62, "reaction_energy": -275, "error": 9, "type": "addition"}, {"product": "O=CC[SiH2]OOO", "barrier": 67, "reaction_energy": -327, "error": 3, "type": "addition"}, {"product": "O=CC([SiH3])OOO", "barrier": 104, "reaction_energy": -164, "error": 9, "type": "addition"}, {"product": "O=CCOOO[SiH3]", "barrier": 120, "reaction_energy": -248, "error": 9}]}

---

{"reactant": "N#CCC=O.O=[O+][O-]", "reactions_kj_mol": [{"product": "N#CCC(=O)OOO", "barrier": 77, "reaction_energy": -262, "error": 9, "type": "addition"}, {"product": "O=CCC1=NOOO1", "barrier": 80, "reaction_energy": -79, "error": 2, "type": "[3+2] cycloaddition"}]}

---

{"reactant": "CC(=O)c1cccs1.O=[O+][O-]", "reactions_kj_mol": [{"product": "CC(=O)[C@@]12OOO[C@@H]1C=CS2", "barrier": 38, "reaction_energy": -139, "error": 3, "type": "[3+2] cycloaddition"}]}